Calculated reactions (electronic energies, gas phase; closed-shell steps only; ±0.02 eV)

reactant: C=C(OC)C(N)CC
product: CC[C@@H]1N[C@]1(C)OC
barrier: 3.17 eV

reactant: C=C(OC)C(N)CC
product: CC[C@@]1(N)C[C@H]1OC
barrier: 3.25 eV

reactant: C=C(OC)C(N)CC
product: CCC(=O)C(N)CC
barrier: 3.33 eV

reactant: C=C(OC)C(N)CC
product: C#CC(N)CC.CO
barrier: 3.63 eV